Easiest reactions found, calculated (electronic energies, gas phase; reactants and products apart; closed-shell steps only)

NC#CC(=O)S.O/C=C/P
- NC(=C=C(O)S)C(P)C=O: barrier 0.87 ± 0.03 eV; reaction energy -0.80 ± 0.03 eV  (addition)
- N/C=C(\C(=O)S)C(P)C=O: barrier 1.14 ± 0.03 eV; reaction energy -2.40 ± 0.03 eV  (addition)

---

CB(O)N1C(=S)C1O
- CB(O)/N=C(\S)C=O: barrier 0.66 ± 0.02 eV; reaction energy -0.79 ± 0.02 eV

---

BCCC(=C)C=C
- C=C1CCBCC1: barrier 0.18 ± 0.02 eV; reaction energy -1.18 ± 0.02 eV
- C=C1CCBC1C: barrier 1.84 ± 0.02 eV; reaction energy -1.01 ± 0.02 eV
- BCCC1=CCC1: barrier 2.06 ± 0.02 eV; reaction energy 0.43 ± 0.02 eV  (ring closure (ring of 4))
- B=C.C=CC(=C)C: barrier 2.91 ± 0.02 eV; reaction energy 1.52 ± 0.02 eV

---

CN1NCC(C)(P)C1(C)C
- CNN(C)C(C)(C)C(C)=P: barrier 3.34 ± 0.03 eV; reaction energy 0.80 ± 0.03 eV
- C=NC(C)(C)C(C)(P)CN: barrier 3.36 ± 0.03 eV; reaction energy -0.33 ± 0.03 eV
- CC(=P)CNN(C)C(C)C: barrier 3.40 ± 0.03 eV; reaction energy 0.61 ± 0.03 eV
- C=NN(C)C(C)(C)C(C)P: barrier 5.03 ± 0.03 eV; reaction energy 0.38 ± 0.03 eV

---

C=C(C)S/C(O)=C(/C)S
- CC1(C)SC(=O)C1(C)S: barrier 1.65 ± 0.03 eV; reaction energy -1.06 ± 0.03 eV
- C=CC.CC(=S)C(O)=S: barrier 1.96 ± 0.09 eV; reaction energy 0.41 ± 0.03 eV  (loss of propene)

---

CC(C)(C)C1CC1=C1C=CC(=[NH2+])C=C1
- CC(C)(C)C1C/C1=C1\C=CC(=N)C[CH+]1: barrier 3.72 ± 0.04 eV; reaction energy 2.29 ± 0.04 eV  ([1,3] hydrogen shift)

---

Nc1nnco1.O=C(S)CCF
- N=c1ocnn1C(O)(S)CCF: barrier 0.64 ± 0.04 eV; reaction energy -0.05 ± 0.04 eV  (addition)

---

CB(CO)NO.CC(F)C(Cl)Cl
- CB(C=O)NO.CC(F)CCl.Cl: barrier 2.82 ± 0.04 eV; reaction energy 0.26 ± 0.04 eV  (loss of hydrogen chloride)
- CC(C)C(Cl)Cl.OCB(F)NO: barrier 3.96 ± 0.04 eV; reaction energy -1.75 ± 0.04 eV

---

CC(C)(Br)C(=O)C1C=C1
- Br.C=C(C)C(=O)C1C=C1: barrier 2.21 ± 0.03 eV; reaction energy 0.89 ± 0.03 eV  (loss of hydrogen bromide)
- C#CCC(=O)C(C)(C)Br: barrier 2.29 ± 0.03 eV; reaction energy -0.70 ± 0.03 eV
- CC(C)(Br)C(O)=C1C=C1: barrier 3.42 ± 0.03 eV; reaction energy 0.75 ± 0.03 eV  ([1,3] hydrogen shift)

---

CSC(F)(Br)P(C)C
- CBr.CP(C)C(F)=S: barrier 3.34 ± 0.09 eV; reaction energy 0.54 ± 0.02 eV  (loss of bromomethane)
- CF.CP(C)C(=S)Br: barrier 3.55 ± 0.02 eV; reaction energy 0.90 ± 0.02 eV  (loss of fluoromethane)
- C/P=C(\F)SC.CBr: barrier 3.61 ± 0.09 eV; reaction energy 1.28 ± 0.02 eV  (loss of bromomethane)
- C=PC.CSC(F)Br: barrier 3.97 ± 0.03 eV; reaction energy 1.36 ± 0.02 eV

---

C=C(CC)C(=O)C(N)=O
- C=C(CC)C(=O)C(=N)O: barrier 2.12 ± 0.03 eV; reaction energy 0.62 ± 0.03 eV  ([1,3] hydrogen shift)
- CCC1=C([O-])C(=O)[NH2+]C1: barrier 2.40 ± 0.03 eV; reaction energy 1.68 ± 0.03 eV  (ring closure (ring of 5))
- C/C=C1/COC(N)C1=O: barrier 4.06 ± 0.03 eV; reaction energy 0.87 ± 0.03 eV

---

CC/C(Cl)=C/N.CS/C(C)=C/O
- CC/C(Cl)=C/N[C@H](O)[C@@H](C)SC: barrier 2.48 ± 0.04 eV; reaction energy -0.88 ± 0.04 eV  (addition)